Isomers, calculated energies in kJ/mol (gas phase, electronic energies; best shapes found; from a machine-learned potential, ±2 kJ/mol)

CC1=NC[C@@H](C)[C@H]1C < C=C1CN[C@@H](C)[C@H]1C < C=C(C)C(C)C(C)=N < C=C(C)C(C)C(=C)N ≈ CC1=NC(C)(C)C1C
0, 57, 58, 71, 71